Calculated reactions, lowest barriers found (gas phase, no zero-point energy; products apart; machine-learned potential)

product, barrier, reaction energy (kJ/mol)

# C=C(C)/C=C\N=[N+]=[N-]
CC1=CC=NN=NC1	82 ± 2	3 ± 2  (ring closure (ring of 7))
C=C(C)C1C=N1.N#N	132 ± 9	-106 ± 2  (loss of nitrogen)
CC1=CC=NC1.N#N	138 ± 9	-282 ± 2  (loss of nitrogen)

# C/C=C/N=[N+]=[N-]
CC1C=N1.N#N	136 ± 9	-107 ± 2  (loss of nitrogen)
CC=C=NN=N	268 ± 2	105 ± 2  ([1,4] hydrogen shift)
C=C/C=N\N=N	342 ± 2	57 ± 2  ([1,6] hydrogen shift)

# [N-]=[N+]=N/C=C\Cc1ccccc1
C1=NC1Cc1ccccc1.N#N	138 ± 9	-106 ± 4  (loss of nitrogen)
C1=NN=NC1Cc1ccccc1	162 ± 4	-27 ± 4  (ring closure (ring of 5))
N=NN=C=CCc1ccccc1	268 ± 4	107 ± 4  ([1,4] hydrogen shift)

# [N-]=[N+]=N/C=C/CN
NCC1C=NN=N1	136 ± 2	-35 ± 2  (ring closure (ring of 5))
N#N.NCC1C=N1	136 ± 9	-112 ± 2  (loss of nitrogen)
N=NN=C=CCN	270 ± 2	104 ± 2  ([1,4] hydrogen shift)

# [N-]=[N+]=N/C=C\C(=O)O
N#N.Oc1ccno1	120 ± 2	-114 ± 2  (loss of nitrogen)
O=C(O)C1C=NN=N1	137 ± 2	-8 ± 2  (ring closure (ring of 5))
N#N.O=C(O)C1C=N1	142 ± 9	-115 ± 3  (loss of nitrogen)

# [N-]=[N+]=N/C=C/c1ccncc1
C1=NC1c1ccncc1.N#N	128 ± 9	-106 ± 3  (loss of nitrogen)

# [N-]=[N+]=N/C=C\[N+](=O)[O-]
N#N.[O-][n+]1ccno1	100 ± 2	-181 ± 2  (loss of nitrogen)
[N-]=[N+]=NC1C=[N+]([O-])O1	205 ± 2	75 ± 2  (ring closure (ring of 4))
[N-]=[N+]=NC=C=[N+]([O-])O	252 ± 2	154 ± 2  ([1,3] hydrogen shift)

# CC#C/C=C/N=[N+]=[N-]
CC#CC1C=N1.N#N	129 ± 9	-95 ± 2  (loss of nitrogen)
CC#CC=C=NN=N	274 ± 2	115 ± 2  ([1,4] hydrogen shift)
CC#C[C@@H]1[C@H]2N=NN12	307 ± 2	185 ± 2
C=C=C=CCN=[N+]=[N-]	323 ± 2	68 ± 2  ([1,5] hydrogen shift)

# [N-]=[N+]=N/C=C/Oc1ccccc1
C1=NC1Oc1ccccc1.N#N	122 ± 4	-131 ± 4  (loss of nitrogen)
c1ccc(O[C@@H]2[C@H]3N=NN32)cc1	278 ± 4	159 ± 4

# COC/C=C/OP(=O)(O)O
C=CCOP(=O)(O)O.C=O	211 ± 3	36 ± 3  (loss of formaldehyde)

# O=P(O)(O)O/C=C\S
O[P+](O)(O)O/C=C\[S-]	64 ± 2	62 ± 2  ([1,6] hydrogen shift)
O=P([O-])([OH2+])O/C=C\S	189 ± 2	134 ± 2  ([1,3] hydrogen shift)
O=P(O)(O)S/C=C\O	237 ± 2	30 ± 2
O=CC=S.O=[PH](O)O	295 ± 3	170 ± 2

# CC(=O)N/C=C/OP(=O)(O)O
C/C(O)=N\C=C\OP(=O)(O)O	199 ± 3	42 ± 3  ([1,3] hydrogen shift)
CC(=O)/N=C\C1OP1(O)(O)O	279 ± 4	187 ± 3
C=C=O.N=CCOP(=O)(O)O	345 ± 3	134 ± 3  (loss of ketene)